Calculated reaction energies (gas phase, electronic energies; products apart; machine-learned potential, ±0.5 kcal/mol)

**C[C@H](O)[C@@H](O)C=S**
- CC=O.O/C=C/S: reaction energy 14.7 kcal/mol  (loss of acetaldehyde)
- C=CO.O/C=C\S: reaction energy 20.1 kcal/mol
- CC(O)/C(O)=C\S: reaction energy -3.6 kcal/mol  ([1,3] hydrogen shift)
- C=CC(O)C=S.O: reaction energy 15.1 kcal/mol  (loss of water)
- C[C@@H]1OSC[C@@H]1O: reaction energy 2.4 kcal/mol
- CC(O)C=C=S.O: reaction energy 13.6 kcal/mol  (loss of water)
- C.O=CC(O)C=S: reaction energy 12.6 kcal/mol  (loss of methane)
- CCO.O=CC=S: reaction energy 19.9 kcal/mol  (loss of ethanol)
**CSC1CCC(N)=NC1(C)C**
- CSC1CCC(=N)NC1(C)C: reaction energy 1.5 kcal/mol  ([1,3] hydrogen shift)
- C.CSC1CC=C(N)N=C1C: reaction energy 22.1 kcal/mol  (loss of methane)
- CCC(SC)C(C)(C)N=C=N: reaction energy 20.2 kcal/mol
- CS/C=C/CC(N)N=C(C)C: reaction energy 30.5 kcal/mol